Computed activation energies (gas phase, no zero-point energy; relative to separate molecules; machine-learned potential, ±0.7 kcal/mol)

**Br.O=C(CC1CCC1)OO**

| product | barrier (kcal/mol) |
|---|---|
| OOC(O)(Br)CC1CCC1 | 23 |

**C/C=N\OC.NCCCCP**

| product | barrier (kcal/mol) |
|---|---|
| CONC(C)PCCCCN | 52 |